Easiest reactions found, calculated (electronic energies, gas phase; relative to separate molecules; products apart, ions in contact; closed-shell steps only; from a machine-learned potential)

CC[SiH](C)F.O=C=C(Br)CO
- CC[Si@](C)(F)[C@](Br)(C=O)CO: barrier 19.0 ± 0.8 kcal/mol   energy change -41.7 ± 0.8 kcal/mol
- CCC(=O)[C@](Br)(CO)[Si@H](C)F: barrier 43.0 ± 0.8 kcal/mol   energy change -38.3 ± 0.8 kcal/mol

* * *

CC/C=C\C(C)N(C)O
- CC/C=C\C(C)=N\C.O: barrier 61.2 ± 0.6 kcal/mol   energy change -25.7 ± 0.6 kcal/mol

* * *

NPC[NH2+]S/N=C/[S-]
- NPCN[SH+]/N=C/[S-]: barrier 43.7 ± 0.6 kcal/mol   energy change 3.7 ± 0.6 kcal/mol
- NCPN.S=C=NS: barrier 50.8 ± 2.1 kcal/mol   energy change -18.2 ± 0.6 kcal/mol
- NPCS/C=N/SN: barrier 51.4 ± 0.7 kcal/mol   energy change -28.4 ± 0.6 kcal/mol

* * *

C[C@H](O)[C@H](Cl)NCN
- CC(O)/C=[NH+]/CN.[Cl-]: barrier 13.9 ± 0.6 kcal/mol   energy change 7.1 ± 0.6 kcal/mol
- C[C@@H](NCN)[C@H](O)Cl: barrier 60.8 ± 0.6 kcal/mol   energy change 3.3 ± 0.6 kcal/mol
- C=CC(Cl)NCN.O: barrier 76.4 ± 0.6 kcal/mol   energy change 19.7 ± 0.6 kcal/mol

* * *

C=N/C(C)=C\CN=N
- C=CC(C)N=C.N#N: barrier 14.3 ± 0.6 kcal/mol   energy change -49.4 ± 0.6 kcal/mol

* * *

CCC1(O)CNCN1
- CCC(=O)CNCN: barrier 37.4 ± 0.6 kcal/mol   energy change 3.7 ± 0.6 kcal/mol
- CCC1=NCNC1.O: barrier 49.1 ± 0.6 kcal/mol   energy change 8.0 ± 0.6 kcal/mol
- C/C=C1/CNCN1.O: barrier 50.5 ± 0.6 kcal/mol   energy change 16.4 ± 0.6 kcal/mol
- CCC1=CNCN1.O: barrier 54.7 ± 0.6 kcal/mol   energy change 17.8 ± 0.6 kcal/mol
- C=NC(O)(CC)CN: barrier 64.4 ± 0.6 kcal/mol   energy change 6.2 ± 0.6 kcal/mol
- C=NCC(N)(O)CC: barrier 64.5 ± 0.6 kcal/mol   energy change 6.7 ± 0.6 kcal/mol
- CCC(=O)NCNC: barrier 75.8 ± 0.6 kcal/mol   energy change -9.4 ± 0.6 kcal/mol

* * *

CC(=O)CC(=O)O.[CH2-][S+](C)C
- CC(=O)CC(=O)[O-].C[S+](C)C: barrier -14.2 ± 0.8 kcal/mol   energy change -26.8 ± 0.8 kcal/mol

* * *

C=C(CC)OC(=S)NC
- CCC(C)=O.CN=C=S: barrier 46.2 ± 0.6 kcal/mol   energy change 1.4 ± 0.6 kcal/mol
- C#CCC.CNC(=O)S: barrier 52.1 ± 0.6 kcal/mol   energy change 25.5 ± 0.6 kcal/mol
- C=C(O)CC.CN=C=S: barrier 52.6 ± 0.6 kcal/mol   energy change 13.1 ± 0.6 kcal/mol
- C=C=CC.CNC(=O)S: barrier 54.3 ± 0.6 kcal/mol   energy change 24.9 ± 0.6 kcal/mol
- C/C=C1\CC(S)(NC)O1: barrier 69.1 ± 0.6 kcal/mol   energy change 22.1 ± 0.6 kcal/mol